Addition, calculated barrier and reaction energy (electronic energies, gas phase; relative to separate molecules; closed-shell steps only; machine-learned potential)

barrier, reaction energy in kcal/mol
C1=C(c2ccccc2)CC1.O=CO | O=CO[C@@H]1C=CC=C[C@H]1C1=CCC1 | 66.5 ± 0.5 | 23.5 ± 0.5
CC(C)(C)C1=CCC1.O=CO | CC(C)(C)C1(OC=O)CCC1 | 30.2 ± 0.4 | -17.5 ± 0.4
CC1=CCC1.c1ccncc1 | CC1=CC[C@@H]1[C@@H]1C=NC=CC1 | 50.2 ± 0.8 | 8.0 ± 0.8
ClCC1=CCC1.Oc1ccccc1 | O=C1C=CC=CC1C1(CCl)CCC1 | 32.5 ± 0.9 | -9.2 ± 0.9
C1=C(c2cccs2)CC1.O=CO | O=C(O)C1C=CSC1=C1CCC1 | 47.8 ± 0.9 | -7.4 ± 0.8
C1=C(c2cccs2)CC1.CC(=O)O | CC(O)(O)C1CC=C1c1cccs1 | 41.5 ± 0.9 | -1.9 ± 0.9
COC(=O)C1=CCC1.N | COC(=O)[C@@H]1CC[C@H]1N | 40.3 ± 0.6 | -19.7 ± 0.6
CC#CC1=CCC1.Cl | CC(Cl)=C=C1CCC1 | 32.9 ± 0.6 | -15.2 ± 0.6
C=C(C)C(S)S.CNC=C1CC1 | CNC(C1=CC1)C(C)(C)C(S)S | 55.0 ± 0.8 | -6.8 ± 0.9
C1=C(C2CC2)CC1.O=CO | O=C(O)C1(C2CC2)CCC1 | 74.3 ± 0.5 | -30.7 ± 0.4
FC1=CCC1.c1ccncc1 | F[C@@]1([C@H]2CC=CC=N2)C=CC1 | 54.6 ± 0.8 | 6.1 ± 0.8
CP(C)C1=CCC1.c1c[nH]cn1 | CP(CC1C=NCN1)C1=CCC1 | 68.5 ± 0.9 | 6.7 ± 0.8
FC1=CCC1.Nc1ccccc1 | N=C1C=CC=C[C@@H]1[C@@H]1CC[C@H]1F | 43.7 ± 0.8 | -2.0 ± 0.8
C=CC=C.FCC1=CCC1 | C=C[C@@H](C)[C@H]1CC/C1=C\F | 37.9 ± 0.8 | -24.9 ± 0.7
OB(O)C1=CCC1.c1ccoc1 | OB(OC1C=CCO1)C1=CCC1 | 57.0 ± 0.9 | 0.0 ± 0.8
C#CCC1=CCC1.c1c[nH]cn1 | C(=CC1=CCC1)=CC1NC=CN1 | 36.8 ± 0.9 | 5.9 ± 0.8
BrC1=CCC1.c1ccoc1 | BrC1=CC[C@@H]1[C@@H]1C=COC1 | 43.6 ± 0.7 | -7.9 ± 0.7
CS(=O)C1=CCC1.c1c[nH]cn1 | CS(=O)C1CCC1C1N=CC=N1 | 54.8 ± 0.8 | -18.0 ± 0.8
C#N.C1=C(C2CCC2)CC1 | N#C[C@@H]1CC[C@H]1C1CCC1 | 65.5 ± 0.7 | -33.9 ± 0.7
ClC1=CCC1.Nc1ccccc1 | N[C@@]1([C@H]2CC=C2Cl)C=CC=CC1 | 55.3 ± 0.8 | 11.8 ± 0.8
Br.C1=CCC1 | BrC1CCC1 | 31.5 ± 0.4 | -26.6 ± 0.4
C1=C(Oc2ccccc2)CC1.S | SC1(Oc2ccccc2)CCC1 | 34.5 ± 0.8 | -23.8 ± 0.8
C1=CCC=C1.COC1=CCC1 | COC1=CC[C@@H]1[C@H]1C=CCC1 | 57.6 ± 0.4 | -20.8 ± 0.5
C#N.Clc1ccc(C2=CCC2)cc1 | N=CC1(c2ccc(Cl)cc2)C=CC1 | 39.6 ± 0.9 | -4.2 ± 0.9
C#N.C1=C(C2CCC2)CC1 | C=NC1(C2CCC2)C=CC1 | 45.3 ± 0.7 | -1.4 ± 0.7